Addition, calculated (gas phase, no zero-point energy; relative to separate molecules; closed-shell steps only)

(barrier, reaction energy; kcal/mol)
FC1=CCCO1.S=C1NC1=S>>FC1(N2C(=S)C2=S)CCCO1  7.4 ± 0.8  -32.3 ± 0.8
C/C=N\NC=N.S=NC1COC1>>C=CN(NC=N)SNC1COC1  23.4 ± 2.2  -25.0 ± 2.2
ClCC1=NC1.N#CNOCO>>N=C(NOCO)N1C/C1=C\Cl  29.7 ± 0.8  -19.4 ± 0.8
BN(C)C(C)O.ClC1=NCC=N1>>CC(O)N(C)BN1CCN=C1Cl  31.9 ± 0.9  -45.1 ± 0.8
C1=C[C@@H]2S[C@@H]2N1.CNOC(C)S>>CNO[C@H](C)S[C@H]1C[C@@H]2S[C@@H]2N1  34.7 ± 0.8  -20.5 ± 0.8
CC1=CNC1.CC1OC=NO1>>C=C1CN[C@@H]1[C@@H]1NO[C@@H](C)O1  39.4 ± 0.8  -10.8 ± 0.8
C=C=NCS.CC1=NC(=O)S1>>C=C=NCSC1(O)N=C(C)S1  40.6 ± 0.8  -7.4 ± 0.8
CC(C)SC=O.N#CC1N=C1F>>CC(C)SC(O)N=C=C1N=C1F  52.9 ± 0.8  +33.6 ± 0.8
CN(C)CCS.FC1=CB1>>CN(C)CCS[C@@H]1B[C@H]1F  55.3 ± 0.7  -0.6 ± 0.7
CS/C(C)=C\O.CSC=C=CN>>CS/C=C(\CN)O/C=C(/C)SC  58.9 ± 0.9  -20.7 ± 0.8
C=COCNO.NC(=S)C(=O)F>>O=C(F)C(=S)NCCOCNO  65.5 ± 0.8  -20.1 ± 0.8
COC1(C)NN1.NC1C=CON1>>COC1(C[C@@H]2CON[C@H]2N)NN1  100.1 ± 0.9  -20.8 ± 0.8